Ring closure (ring of 5), calculated barrier (gas phase, electronic energies; ±0.6 kcal/mol)

(barrier; kcal/mol)
BO[C@H](C)[C@]1(C)NO1 → C[C@H]1O[BH2-][O+]2N[C@@]12C: 9.8
NOC(=O)/N=C(\Cl)N=O → O=NC1(Cl)N=C([O-])O[NH2+]1: 18.7
C#CN(OCC)/C(=C/C)CS → CCO[N+]1=C(CS)C(C)C=[C-]1: 36.8
C=COC#CC(=S)CC → CCC(=S)C1=[C-][O+]=CC1: 42.8
O=C=C(OCO)n1cc[c-][nH+]1 → [O-]c1c(OCO)n2ccc1[nH+]2: 49.7